Calculated relative energies of isomers, eV (gas phase, no zero-point energy; best shapes found)

| isomer | energy |
|---|---|
| C=NC(=O)SCCC | 0.00 |
| C=NC(=O)C(C)CS | 0.13 ± 0.02 |
| C=N[C@]1(O)SC[C@@H]1C | 0.61 ± 0.02 |

| isomer | energy |
|---|---|
| OC/C=C1/CCCC1=S | 0.00 |
| CCCC(=S)C#CCO | 1.40 ± 0.03 |
| CCCC(=S)/C=C1\CO1 | 1.45 ± 0.03 |
| OCC1CCCC2=C1S2 | 1.66 ± 0.03 |
| CCCC(S)=C=C1CO1 | 2.42 ± 0.03 |

| isomer | energy |
|---|---|
| C=C=C1CC(C)=C1N(C)C | 0.00 |
| C=C=C=C(C(=C)C)N(C)C | 0.04 ± 0.03 |
| CC1=C(N(C)C)C#CCC1 | 0.81 ± 0.03 |
| C=C(C)C1C#CCCN1C | 0.83 ± 0.03 |

| isomer | energy |
|---|---|
| O=NC(=O)C(O)(Cl)NCl | 0.00 |
| O=NC(=O)C(Cl)(Cl)NO | 0.74 ± 0.09 |
| O=NC1(O)ONC1(Cl)Cl | 0.96 ± 0.09 |

| isomer | energy |
|---|---|
| NSCC(=O)NO | 0.00 |
| NSC/C(O)=N\O | 0.33 ± 0.02 |
| NS/C=C(/O)NO | 0.95 ± 0.02 |
| ONC1(O)CSN1 | 1.03 ± 0.02 |

| isomer | energy |
|---|---|
| CCOC1=CC(=O)C(C)N1 | 0.00 |
| CCO/C(=C/C=O)C(C)=N | 1.02 ± 0.03 |
| C=CC(N)(C=C=O)OCC | 1.55 ± 0.03 |
| CCO[C@]1(C=C=O)N[C@@H]1C | 1.93 ± 0.03 |